Computed reactions, easiest found (gas phase, electronic energies; relative to separate molecules; products apart, ions in contact; closed-shell steps only)

Reactant: C=CCC(=C)C(=O)F
Product: C#C.C=C(C)C(=O)F
Barrier: 68.2 ± 0.6 kcal/mol
Reaction energy: 36.9 ± 0.6 kcal/mol

Reactant: C=CCC(=C)C(=O)F
Product: C#CC(=O)F.C=CC
Barrier: 73.7 ± 0.6 kcal/mol
Reaction energy: 45.2 ± 0.6 kcal/mol

Reactant: C=CCC(=C)C(=O)F
Product: C=C=C.C=C=C(O)F
Barrier: 99.3 ± 0.6 kcal/mol
Reaction energy: 79.7 ± 0.6 kcal/mol

* * *

Reactant: CC(N)(Cl)/C(Cl)=C\Cl
Product: CC(=N)/C(Cl)=C\Cl.Cl
Barrier: 22.3 ± 0.6 kcal/mol
Reaction energy: 12.1 ± 0.6 kcal/mol

Reactant: CC(N)(Cl)/C(Cl)=C\Cl
Product: C/C(N)=C(/Cl)C(Cl)Cl
Barrier: 26.6 ± 0.6 kcal/mol
Reaction energy: -4.7 ± 0.6 kcal/mol

Reactant: CC(N)(Cl)/C(Cl)=C\Cl
Product: C[C@]1(N)[C@H](Cl)C1(Cl)Cl
Barrier: 40.8 ± 0.6 kcal/mol
Reaction energy: 13.0 ± 0.6 kcal/mol

Reactant: CC(N)(Cl)/C(Cl)=C\Cl
Product: CC(N)(Cl)C#CCl.Cl
Barrier: 78.0 ± 0.6 kcal/mol
Reaction energy: 33.7 ± 0.6 kcal/mol

* * *

Reactant: C#C/C(O)=N\C#N
Product: OC1=C=CN=C=N1
Barrier: 35.1 ± 0.5 kcal/mol
Reaction energy: 32.2 ± 0.5 kcal/mol

Reactant: C#C/C(O)=N\C#N
Product: C#CC(=O)NC#N
Barrier: 37.0 ± 0.5 kcal/mol
Reaction energy: -4.6 ± 0.5 kcal/mol

* * *

Reactant: CCC(O)(CO)C(N)=C=O
Product: C=O.CC/C(O)=C(/N)C=O
Barrier: 39.9 ± 0.7 kcal/mol
Reaction energy: 2.2 ± 0.7 kcal/mol

Reactant: CCC(O)(CO)C(N)=C=O
Product: N[C@]1(C=O)CC[C@@]1(O)CO
Barrier: 45.7 ± 2.1 kcal/mol
Reaction energy: -5.9 ± 0.7 kcal/mol

Reactant: CCC(O)(CO)C(N)=C=O
Product: C=O.CC/C(O)=C(\N)C=O
Barrier: 46.8 ± 0.7 kcal/mol
Reaction energy: 3.3 ± 0.7 kcal/mol

Reactant: CCC(O)(CO)C(N)=C=O
Product: CC[C@]1(CO)OC(=O)[C@H]1N
Barrier: 55.8 ± 0.7 kcal/mol
Reaction energy: -23.4 ± 0.7 kcal/mol

Reactant: CCC(O)(CO)C(N)=C=O
Product: CCC(=O)CO.NC=C=O
Barrier: 63.0 ± 0.7 kcal/mol
Reaction energy: 12.0 ± 0.7 kcal/mol

Reactant: CCC(O)(CO)C(N)=C=O
Product: CCC1(CO)OC(O)=C1N
Barrier: 66.0 ± 0.8 kcal/mol
Reaction energy: 10.7 ± 0.7 kcal/mol

Reactant: CCC(O)(CO)C(N)=C=O
Product: CC.NC(=C=O)C(=O)CO
Barrier: 81.6 ± 0.7 kcal/mol
Reaction energy: 4.0 ± 0.7 kcal/mol

* * *

Reactant: CC/C(F)=C/C(C)C
Product: CC=C=CC(C)C.F
Barrier: 75.2 ± 0.6 kcal/mol
Reaction energy: 26.3 ± 0.6 kcal/mol

Reactant: CC/C(F)=C/C(C)C
Product: CC/C=C(\F)C(C)C
Barrier: 98.2 ± 0.6 kcal/mol
Reaction energy: 0.2 ± 0.6 kcal/mol

Reactant: CC/C(F)=C/C(C)C
Product: CCC1=CC(C)C1.F
Barrier: 98.3 ± 0.6 kcal/mol
Reaction energy: 22.1 ± 0.6 kcal/mol

* * *

Reactant: C/N=C(\Br)CN.CO/C=C/NO
Product: C/N=C(/CN)[NH+](O)/C=C/OC.[Br-]
Barrier: 17.3 ± 0.9 kcal/mol
Reaction energy: -5.0 ± 0.9 kcal/mol

* * *

Reactant: NC/N=C1/CO1.O=C1CC(=S)S1
Product: N/C=N/[C@]1(S[C@H]2CC(=O)S2)CO1
Barrier: 24.0 ± 0.8 kcal/mol
Reaction energy: -32.8 ± 0.8 kcal/mol

* * *

Reactant: C=C([SiH3])OC(C)C(=C)C
Product: C/C=C(\C)CCC(=O)[SiH3]
Barrier: 36.2 ± 0.6 kcal/mol
Reaction energy: -10.7 ± 0.6 kcal/mol

Reactant: C=C([SiH3])OC(C)C(=C)C
Product: CC1OC(=[SiH2])CC1(C)C
Barrier: 57.0 ± 0.7 kcal/mol
Reaction energy: 0.8 ± 0.6 kcal/mol

Reactant: C=C([SiH3])OC(C)C(=C)C
Product: C=C1OC(C)C(C)(C)[SiH2]1
Barrier: 57.1 ± 0.6 kcal/mol
Reaction energy: -20.0 ± 0.6 kcal/mol